Isomers, calculated energies in kJ/mol (electronic energies, gas phase; best shapes found; machine-learned potential, ±2 kJ/mol)

isomer,energy
NC(=O)C(F)CF,0
N=C(CF)OCF,88
N/C(=C\F)OCF,140